Isomers by computed energy, kJ/mol (gas phase, no zero-point energy; best shapes found; from a machine-learned potential, ±1.4 kJ/mol)

isomer,energy
O=C1CCOC(O)C1,0
O=CCC(=O)CCO,33
O=C1CCOC1CO,37
O=C(/C=C/O)CCO,42
O/C=C/C1(O)CCO1,123
OCCC1=CC(O)O1,148